Calculated reactions, lowest barriers found (electronic energies, gas phase; reactants and products apart)

CSNC(=N)SC(C)C
- C=S.CC(C)SC(=N)N: activation energy 173 ± 3 kJ/mol, reaction energy +73 ± 3 kJ/mol
- CS/N=C(/N)SC(C)C: activation energy 188 ± 3 kJ/mol, reaction energy 0 ± 3 kJ/mol  ([1,3] hydrogen shift)
- C=CC.CSNC(N)=S: activation energy 210 ± 3 kJ/mol, reaction energy +46 ± 3 kJ/mol  (loss of propene)
- CC(C)S.CSN=C=N: activation energy 235 ± 3 kJ/mol, reaction energy +108 ± 3 kJ/mol
- CC(C)S.CSNC#N: activation energy 281 ± 3 kJ/mol, reaction energy +98 ± 3 kJ/mol
- CSNC(=S)NC(C)C: activation energy 285 ± 3 kJ/mol, reaction energy -48 ± 3 kJ/mol  ([1,3] shift of a group)

C=C(C(F)=S)C(C)=C=O
- CC1=C(C(F)=S)CC1=O: activation energy 114 ± 3 kJ/mol, reaction energy -15 ± 3 kJ/mol  (ring closure (ring of 4))
- CC1=C2CC2(F)SC1=O: activation energy 130 ± 3 kJ/mol, reaction energy +81 ± 3 kJ/mol
- CC(=C=O)C1=C(F)SC1: activation energy 153 ± 3 kJ/mol, reaction energy +37 ± 3 kJ/mol  (ring closure (ring of 4))
- CC1(C#[O+])C/C1=C(\F)[S-]: activation energy 216 ± 3 kJ/mol, reaction energy +185 ± 3 kJ/mol  (ring closure (ring of 3))
- C=C(C#[O+])/C(C)=C(\F)[S-]: activation energy 234 ± 3 kJ/mol, reaction energy +101 ± 9 kJ/mol  ([1,4] hydrogen shift)
- C=C(C#[O+])C(=C)C(F)[S-]: activation energy 271 ± 9 kJ/mol, reaction energy +237 ± 9 kJ/mol  ([1,4] hydrogen shift)

CC[C@H]1N=C[C@@H]1C=C=N
- CC/C=N/C=C/C=C=N: activation energy 115 ± 3 kJ/mol, reaction energy -51 ± 3 kJ/mol  (ring opening)
- CC[C@H]1N=C[C@@H]1CC#N: activation energy 275 ± 3 kJ/mol, reaction energy -109 ± 3 kJ/mol
- C/C=C/N=C\C=C\C=N: activation energy 282 ± 3 kJ/mol, reaction energy -73 ± 3 kJ/mol
- C#N.CC/C=C/C=C=N: activation energy 291 ± 9 kJ/mol, reaction energy -10 ± 3 kJ/mol  (retro-[2+2] cycloaddition)

CCOP(=O)(O)O
- CC[OH+]P(=O)([O-])O: activation energy 178 ± 2 kJ/mol, reaction energy +121 ± 2 kJ/mol  ([1,3] hydrogen shift)
- CCOP(=O)([O-])[OH2+]: activation energy 190 ± 2 kJ/mol, reaction energy +136 ± 2 kJ/mol  ([1,3] hydrogen shift)
- C=C.O=P(O)(O)O: activation energy 193 ± 2 kJ/mol, reaction energy +73 ± 2 kJ/mol  (loss of ethylene)
- CC1OP1(O)(O)O: activation energy 286 ± 2 kJ/mol, reaction energy +189 ± 2 kJ/mol

FC1([SiH3])CC1.O=C1[C@H]2C[C@@H]1S2
- FC1([SiH2]O[C@@H]2[C@H]3C[C@@H]2S3)CC1: activation energy 137 ± 3 kJ/mol, reaction energy -163 ± 3 kJ/mol  (addition)

C[C@H]1O[C@@H](C)C(=S)OP1
- C/C=P/OC(=S)C(C)O: activation energy 227 ± 3 kJ/mol, reaction energy -4 ± 3 kJ/mol
- C/C=P\OC(=S)C(C)O: activation energy 243 ± 3 kJ/mol, reaction energy -7 ± 3 kJ/mol